Calculated reactions and barriers (electronic energies, gas phase; relative to separate molecules; products apart, ions in contact; closed-shell steps only)

reactant: N/C=N\[CH:1]1N=N[S:2]1
product: N/C=N\[CH:1]=N\N=[S:2]
bonds: broken C1–S2
barrier: 12.3 ± 0.5 kcal/mol
reaction energy: -0.6 ± 0.5 kcal/mol

reactant: N/C=N\[CH:1]1[N:2]=[N:3][S:4]1
product: N/C=N\[CH:1]=[S:4].[N:2]#[N:3]
bonds: broken C1–N2, N3–S4
barrier: 15.6 ± 2.1 kcal/mol
reaction energy: -64.0 ± 0.5 kcal/mol

reactant: C(=N/[CH:2]1N=N[S:3]1)/[NH2:1]
product: C(/N=[CH:2]\N=N/[SH:3])=[NH:1]
bonds: broken N1–H4, C2–S3; formed S3–H4
barrier: 20.2 ± 0.5 kcal/mol
reaction energy: 12.0 ± 0.5 kcal/mol

---

reactant: C/[C:1](=C/C(C(F)Cl)=[O:3])[SiH3:2]
product: C[C@H:1]1C=C([C@@H](F)Cl)[O:3][SiH2:2]1
bonds: broken Si2–H4; formed C1–H4, Si2–O3
barrier: 33.6 ± 0.6 kcal/mol
reaction energy: -32.6 ± 0.6 kcal/mol

---

reactant: O[C:1]1(F)N=C[O:2][CH2:3][S:4]1
product: O/[C:1](F)=N/C=[O:2].[CH2:3]=[S:4]
bonds: broken C1–S4, O2–C3
barrier: 35.6 ± 0.6 kcal/mol
reaction energy: 24.3 ± 0.6 kcal/mol

reactant: C1=N[C:2]([OH:1])([F:3])SCO1
product: C1=N[C:2](=[O:1])SCO1.[FH:3]
bonds: broken O1–H4, C2–F3; formed F3–H4
barrier: 38.2 ± 0.6 kcal/mol
reaction energy: 4.0 ± 0.6 kcal/mol

reactant: F[C:2]1([OH:1])SCOC=[N:3]1
product: F[C:2](SCOC=[NH:3])=[O:1]
bonds: broken O1–H4, C2–N3; formed N3–H4
barrier: 39.1 ± 0.6 kcal/mol
reaction energy: -3.5 ± 0.6 kcal/mol

reactant: F[C:2]1([OH:1])N=COC[S:3]1
product: F[C:2](/N=C\OC[SH:3])=[O:1]
bonds: broken O1–H4, C2–S3; formed S3–H4
barrier: 42.5 ± 0.6 kcal/mol
reaction energy: 0.9 ± 0.6 kcal/mol

reactant: O[C:1]1(F)N=[CH:2]O[CH2:3][S:4]1
product: O/[C:1](F)=N/[CH2:2]O[CH:3]=[S:4]
bonds: broken C1–S4, C3–H5; formed C2–H5
barrier: 71.6 ± 0.6 kcal/mol
reaction energy: 8.0 ± 0.6 kcal/mol

---

reactant: COC[CH2:1]/[N:2]=[C:3](/[O-])[O:4]C
product: COC[CH2:1][O:4]C.[O-][C:3]#[N:2]
bonds: broken C1–N2, C3–O4; formed C1–O4
barrier: 81.2 ± 0.6 kcal/mol
reaction energy: -0.7 ± 0.6 kcal/mol

---

reactant: FCO[CH2:4]C=[CH2:3].FC[C:1](Cl)=[S:2]
product: FCO/[CH:4]=C\[CH2:3][S:2][CH:1](Cl)CF
bonds: broken C4–H5; formed C1–H5, S2–C3
barrier: 24.1 ± 0.8 kcal/mol
reaction energy: -23.4 ± 0.8 kcal/mol

reactant: FCOC[CH:4]=[CH2:3].F[CH2:1]C(Cl)=[S:2]
product: FCOC[CH:4]([S:2]/C(Cl)=[CH:1]\F)[CH3:3]
bonds: broken C1–H5; formed S2–C4, H5–C3
barrier: 28.4 ± 0.8 kcal/mol
reaction energy: -20.7 ± 0.8 kcal/mol

reactant: FCOC[CH:4]=[CH2:3].F[CH2:1]C(Cl)=[S:2]
product: FCOC[CH2:4][CH2:3][S:2]/C(Cl)=[CH:1]\F
bonds: broken C1–H5; formed S2–C3, H5–C4
barrier: 29.2 ± 0.8 kcal/mol
reaction energy: -19.5 ± 0.8 kcal/mol

---

reactant: C/C(C(O)=[O:1])=C1\C[NH:2]1
product: CC(=C(O)[OH:1])C1=[N:2]C1
bonds: broken N2–H3; formed O1–H3
barrier: 21.7 ± 0.6 kcal/mol
reaction energy: 11.0 ± 0.6 kcal/mol

reactant: C/[C:1](C(=O)O)=C1\[CH2:2][NH:3]1
product: C[C:1]1(C(=O)O)C(=[NH:3])[CH2:2]1
bonds: broken C2–N3; formed C1–C2
barrier: 41.9 ± 2.1 kcal/mol
reaction energy: -4.3 ± 0.6 kcal/mol

reactant: C/C(C(O)=[O:1])=C1\[CH2:2][NH:3]1
product: CC1=C(O)[O:1][NH:3]C1=[CH2:2]
bonds: broken C2–N3; formed O1–N3
barrier: 48.0 ± 2.1 kcal/mol
reaction energy: 25.5 ± 0.6 kcal/mol

reactant: C/[C:1](=C1\CN1)[C:2](=O)[OH:3]
product: C/[CH:1]=C1\CN1.O=[C:2]=[O:3]
bonds: broken C1–C2, O3–H4; formed C1–H4
barrier: 64.9 ± 0.6 kcal/mol
reaction energy: 0.0 ± 0.6 kcal/mol

reactant: C/[C:1](C(=O)O)=[C:2]1\C[NH:3]1
product: C[C@:1]1(C(=O)O)[C@@H:2]2C[N:3]12
bonds: broken N3–H4; formed C1–N3, C2–H4
barrier: 67.6 ± 0.6 kcal/mol
reaction energy: 11.9 ± 0.6 kcal/mol

---

reactant: CC(C)=C(Cl)[SH:1].COC1=N[N:2]=CC1=S
product: CC(C)=C(Cl)[S-:1].COC1=N[NH+:2]=CC1=S
bonds: broken S1–H3; formed H3–N2
barrier: 9.3 ± 1.0 kcal/mol
reaction energy: -8.1 ± 2.3 kcal/mol

reactant: COC1=N[N:3]=CC1=[S:4].C[C:1](C)=C(Cl)[SH:2]
product: COc1n[nH:3]cc1[S:4][C:1](C)(C)C(Cl)=[S:2]
bonds: broken S2–H5; formed C1–S4, H5–N3
barrier: 28.2 ± 1.0 kcal/mol
reaction energy: -46.4 ± 1.0 kcal/mol

---

reactant: C[Si:1](C)([SH:2])[CH2:3][NH2:4]
product: C[Si:1](C)([S-:2])[NH2+:4][CH3:3]
bonds: broken Si1–C3, S2–H5; formed Si1–N4, C3–H5
barrier: 52.5 ± 0.4 kcal/mol
reaction energy: -8.0 ± 0.4 kcal/mol

reactant: C[Si:1](CN)([CH3:2])[SH:3]
product: C[Si:1](CN)=[S:3].[CH4:2]
bonds: broken Si1–C2, S3–H4; formed C2–H4
barrier: 52.7 ± 0.4 kcal/mol
reaction energy: 23.8 ± 0.4 kcal/mol

reactant: C[Si:1](C)([SH:2])[CH2:3]N
product: C[Si:1](C)=[S:2].N[CH3:3]
bonds: broken Si1–C3, S2–H4; formed C3–H4
barrier: 54.9 ± 0.4 kcal/mol
reaction energy: 23.0 ± 0.4 kcal/mol

reactant: C[Si:1](C[NH2:4])([CH3:2])[SH:3]
product: C[Si:1]1([S-:3])C[NH2+:4]1.[CH4:2]
bonds: broken Si1–C2, S3–H5; formed Si1–N4, C2–H5
barrier: 56.1 ± 0.4 kcal/mol
reaction energy: 20.0 ± 0.4 kcal/mol

reactant: C[Si:1](C)([SH:2])[CH2:3][NH2:4]
product: C[Si:1](C)([CH2:3][SH:2])[NH2:4]
bonds: broken Si1–S2, C3–N4; formed Si1–N4, S2–C3
barrier: 57.7 ± 0.4 kcal/mol
reaction energy: -5.8 ± 0.4 kcal/mol

reactant: C[Si:1](CN)([CH3:2])[SH:3]
product: C[Si:1](CN)=[CH2:2].[SH2:3]
bonds: broken Si1–S3, C2–H4; formed S3–H4
barrier: 79.4 ± 0.4 kcal/mol
reaction energy: 70.6 ± 0.4 kcal/mol